Reactions found by calculation (electronic energies, gas phase; reactants and products apart; from a machine-learned potential)

C#C[C:3](CF)=[O:4].C/[C:1](=C/[NH2:2])CN → C#C[C@@:3](CF)([C@:1](C)(C=[NH:2])CN)[OH:4] (addition): broken N2–H5; formed C1–C3, H5–O4; ΔE = -16.6 ± 0.9 kcal/mol   barrier 25.5 ± 0.8 kcal/mol

C#C[C:2](CF)=[O:3].C/C(=C/[NH2:1])CN → C#C[C:2](CF)([NH:1]/C=C(/C)CN)[OH:3] (addition): broken N1–H4; formed N1–C2, H4–O3; ΔE = -12.6 ± 0.8 kcal/mol   barrier 26.9 ± 0.8 kcal/mol

C#CC(=[O:3])[CH2:4]F.C/[C:1](CN)=[CH:2]/N → C#C/C([O:3][C@H:2](N)[C@H:1](C)CN)=[CH:4]/F (addition): broken C4–H5; formed C1–H5, C2–O3; ΔE = -8.0 ± 0.8 kcal/mol   barrier 27.6 ± 0.8 kcal/mol

C#C[C:3](CF)=[O:4].C/C(=C/N)[CH2:1][NH2:2] → C#C[CH:3](CF)[OH:4].C/C(=C/N)[CH:1]=[NH:2] (exchange): broken C1–H5, N2–H6; formed H5–C3, H6–O4; ΔE = -4.2 ± 0.8 kcal/mol   barrier 28.4 ± 0.8 kcal/mol

C/[C:1](CN)=[CH:2]/N.FCC(C#[CH:3])=[O:4] → C[C@:1]1(CN)[C@@H:2](N)[CH:3]=C=C(CF)[O:4]1 ([4+2] cycloaddition): formed C1–O4, C2–C3; ΔE = -3.9 ± 0.8 kcal/mol   barrier 28.7 ± 0.8 kcal/mol

FCC(C#[CH:2])=[O:3].N/C=C(\CN)[CH3:1] → N/C=C(\CN)[CH2:1][O:3]C(=C=[CH2:2])CF (addition): broken C1–H4; formed C1–O3, H4–C2; ΔE = -7.3 ± 0.8 kcal/mol   barrier 45.2 ± 2.2 kcal/mol